Computed reactions, easiest found (gas phase, electronic energies; products apart; ±0.7 kcal/mol)

reaction, barrier, reaction energy (kcal/mol)
CO[C@@H](O)[C@@](C)(SN)SP>>CC(C=O)(SN)SP.CO,47.0,13.8